Easiest reactions found, calculated (gas phase, no zero-point energy; relative to separate molecules; products apart, ions in contact; closed-shell steps only; from a machine-learned potential)

product, reaction energy, barrier (kcal/mol)

From C=C=CC(=O)NSCN
C=C=C/C(O)=N\SCN	9 ± 1	45 ± 1
C#CC.NCSN=C=O	22 ± 1	59 ± 1
C=C=C=C(O)NSCN	32 ± 1	65 ± 1
C=C=CC(=O)NCSN	-2 ± 1	68 ± 1
C=C=CC(N)=O.NC=S	-5 ± 1	74 ± 1


From CN/C(C)=N/C#N
C/N=C(\C)NC#N	11 ± 1	47 ± 1
C=C(N=C=N)NC	23 ± 1	64 ± 1
C.CN=C=NC#N	33 ± 1	99 ± 1


From C/C=N/C(=O)O.C=CNCCF
C/C=N/C(=O)OC(C)NCCF	-17 ± 1	10 ± 1
C=CNC[C@@H](F)[C@H](C)N=C(O)O	-16 ± 1	57 ± 1


From C/C=C(\C(C)=O)C1=CS1
C/C=C(/C=C=S)C(C)=O	-23 ± 1	27 ± 2
C=C/C(C1=CS1)=C(/C)O	9 ± 1	35 ± 1


From CCC(C)(CCS)C1CC1
C=S.CCC(C)(C)C1CC1	25 ± 1	81 ± 1
C=C(CC)C1CC1.CCS	20 ± 1	113 ± 1
C/C=C(\C)CCS.C1CC1	21 ± 1	114 ± 1
CC.CC(CCS)=C1CC1	28 ± 1	122 ± 1


From C[C@]12C[C@H](S1)S2
CC(=S)CC=S	-22 ± 1	18 ± 1


From NC(OC(N)(F)CO)=C(O)O
NC(OC(=[NH2+])CO)=C(O)O.[F-]	8 ± 1	9 ± 1
N=C(F)CO.NC(=O)C(O)O	-7 ± 1	40 ± 1
F.N=C(CO)OC(N)=C(O)O	14 ± 1	44 ± 1
NC(=C=O)OC(N)(F)CO.O	27 ± 1	54 ± 1
N[C@@H]1O[C@@](N)(F)COC1(O)O	-21 ± 1	54 ± 1
N=C(F)CO.NC(O)=C(O)O	20 ± 1	63 ± 1


From CCC(N)C(C)(C)N=O
CC(C)=NO.CCC=N	1 ± 1	27 ± 1


From C=C=C=C(F)NOC
C=C=C/C(F)=N/OC	-25 ± 1	44 ± 1
C=C=C=C=NOC.F	11 ± 1	52 ± 1
C=C=CC(=N)F.C=O	-46 ± 1	55 ± 2


From CC1=C(N=O)C(C)(Cl)C1
C=C1CC(C)(Cl)/C1=N/O	-14 ± 2	27 ± 2
C=C(C)/C(N=O)=C(\C)Cl	-3 ± 2	36 ± 2
C[C@@]12C[C@@](C)(Cl)C1=NO2	17 ± 2	46 ± 2
C=C1CC(C)=C1N=O.Cl	21 ± 2	48 ± 2
CC1=CC(C)=C1N=O.Cl	45 ± 2	60 ± 2


From O=C1CCNC1F
F[C@@]12CCN[C@@H]1O2	20 ± 1	33 ± 1
F.O=C1C=NCC1	8 ± 1	44 ± 1
OC1=CCNC1F	9 ± 1	77 ± 1
OC1(F)[C]NCC1	32 ± 1	89 ± 1
O=CCC/N=C/F	16 ± 1	97 ± 2


From C=C1NCC1=S.OC(S)NS
OC(S)NSCC1=C(S)CN1	-15 ± 1	22 ± 1